[1,5] shift of a group, calculated (electronic energies, gas phase; closed-shell steps only; from a machine-learned potential)

(reaction energy, barrier; kcal/mol)
C=C(CC)/C([SiH3])=N\CO | C=N/C([SiH3])=C(/CC)CO | 0.1 ± 0.6 | 47.1 ± 0.7
CC1=CC=NCN1C | CC1=NCN(C)C=C1 | -1.5 ± 0.6 | 64.7 ± 0.7
CO/C=[NH+]/C(C)=O | CO/C(C)=[NH+]/C=O | 0.7 ± 0.5 | 79.0 ± 0.5
C=C(C)/C=C(/CCC)C(C)=O | C=C=C/C(CCC)=C(/C)OC | 34.1 ± 0.4 | 87.7 ± 0.5
NC1=C[C@@H]2OC1=C[C@@H]2Cl | NC1=C2C=C[C@@H](O2)[C@@H]1Cl | -8.0 ± 0.7 | 34.6 ± 2.1
C=CC#CC(N)=S | NCC=C=C=C=S | 22.2 ± 0.5 | 72.8 ± 0.5
C=C=C1N/C1=C(/Cl)C#N | C=C=C=C1NN=C=C1Cl | 30.4 ± 2.1 | 49.0 ± 2.1
C=CN1C[C@@](CO)(N=S)[C@H]1C | C=C[N-][C@H](C)[C@@]1(CO)C[S+]=N1 | 17.9 ± 2.1 | 56.8 ± 2.1
CCC1=NC(C)=CC1C(C)=O | CCC1=CC(C(C)=O)C(C)=N1 | 1.1 ± 0.8 | 30.1 ± 0.8
C=C(/N=C(/[SiH3])NC)N[SiH3] | CC/C(=N\C(=N)[SiH3])N[SiH3] | -17.1 ± 0.6 | 61.0 ± 0.6
C=N/C(Cl)=C(/CS)C1CCO1 | SCC1=C/CCOC/N=C\1Cl | -19.6 ± 0.8 | 29.0 ± 0.8
C=N/C(Cl)=C(/CS)C1CCO1 | SCC1=C\CCOC/N=C\1Cl | 1.4 ± 0.8 | 46.2 ± 0.8